Isomers by computed energy, kcal/mol (electronic energies, gas phase; best shapes found; from a machine-learned potential)

isomer,energy
CC1=CCC=N1,0.0
C1=N[C@@H]2C[C@@H]2C1,13.9 ± 2.0
[C-]#[N+][C@@H]1C[C@H]1C,29.8 ± 2.1
C=CN=C=CC,31.2 ± 2.0
CC1[C]N=CC1,70.8 ± 2.0

---

isomer,energy
CC1CC(=C=S)CC1=O,0.0
CC1CC(=C=S)C=C1O,7.4 ± 0.6
CC1=C(O)CC(=C=S)C1,8.9 ± 0.6
C[C@@]12C[C@]1(C=S)CC2=O,18.7 ± 0.6
C[C@@H]1CC(=C=S)[C@H]2O[C@@H]12,24.0 ± 0.6
CC1=C([O-])CC(C#[S+])C1,45.6 ± 2.1

---

isomer,energy
CCBOC(F)(C=S)OC,0.0
BOC(F)(OC)/C(S)=C/C,2.1 ± 0.7
BOC(F)(OC)C(=S)CC,4.8 ± 0.7
BOC(F)(OC)/C(S)=C\C,6.1 ± 0.7

---

isomer,energy
C=NC(=S)C=S,0.0
C[N+]#CC(=S)[S-],5.5 ± 0.4
C/N=C1/SC1=S,8.1 ± 0.4
C=NC1=C(S)S1,28.3 ± 0.5